[1,3] hydrogen shift, calculated barrier and reaction energy (gas phase, no zero-point energy; closed-shell steps only)

(barrier, reaction energy; kcal/mol)
- CC(=O)OC(=O)Cc1cccs1 → CC(=O)O/C(O)=C\c1cccs1: 70.2 ± 0.8, +12.8 ± 0.8
- OC1=CNSC=C1 → O=C1C=CSNC1: 51.0 ± 0.5, -15.0 ± 0.5
- CS(=O)(=O)CC(=O)OC(=O)CCO → CS(=O)(O)=CC(=O)OC(=O)CCO: 54.3 ± 0.9, +30.3 ± 0.9
- CC(=O)NCC(=O)OC(=O)CF → C/C(O)=N\CC(=O)OC(=O)CF: 48.6 ± 0.8, +13.4 ± 0.8
- COCCC(=O)OC(=O)CCF → COC/C=C(\O)OC(=O)CCF: 75.5 ± 0.8, +15.2 ± 0.8
- NCC(=O)OC(=O)CC(=O)O → NCC(=O)OC(=O)C=C(O)O: 65.0 ± 0.8, +7.3 ± 0.8
- NCC(=O)OC(=O)CCl → NCC(=O)O/C(O)=C\Cl: 73.3 ± 0.6, +16.6 ± 0.6
- CC(=O)OC(=O)CS(C)(=O)=O → C=S(=O)(O)CC(=O)OC(C)=O: 65.2 ± 0.8, +45.6 ± 0.8
- CCOC[SiH](/C=N\C)OC → CCOC/[Si](=C\NC)OC: 86.1 ± 0.8, +25.6 ± 0.7
- N#CCCC(=O)OC(=O)CCF → N#CCCC(=O)O/C(O)=C/CF: 77.6 ± 0.8, +16.5 ± 0.8
- CC(NC=S)[SiH2]S → CC(/N=C/S)[SiH2]S: 39.6 ± 0.6, +11.1 ± 0.5
- COc1ccc(CC(=O)OC(=O)CBr)cc1 → COc1ccc(/C=C(/O)OC(=O)CBr)cc1: 74.7 ± 1.1, +15.2 ± 1.1
- C=C(N)C(C=N)OC → C=C(N)/C(=C\N)OC: 67.8 ± 0.6, -0.7 ± 0.6
- O=C(CCCl)OC(=O)CCCO → O=C(CCCl)O/C(O)=C\CCO: 78.2 ± 0.8, +17.5 ± 0.8
- CSC1CCSC=C1O → CSC1CCSCC1=O: 61.9 ± 0.6, -5.5 ± 0.6